Easiest reactions found, calculated (electronic energies, gas phase; relative to separate molecules; products apart, ions in contact; closed-shell steps only; from a machine-learned potential)

{
  "reactant": "CCPO",
  "reactions_kcal_mol": [
    {
      "product": "C=C.OP",
      "barrier": 57.5,
      "reaction_energy": 32.3,
      "error": 0.3,
      "type": "loss of ethylene"
    },
    {
      "product": "CC=P.O",
      "barrier": 65.2,
      "reaction_energy": 30.4,
      "error": 0.3,
      "type": "loss of water"
    },
    {
      "product": "CCP=O.[H][H]",
      "barrier": 70.7,
      "reaction_energy": 28.3,
      "error": 0.3,
      "type": "loss of hydrogen"
    },
    {
      "product": "CC.O=P",
      "barrier": 72.0,
      "reaction_energy": 25.4,
      "error": 0.3,
      "type": "loss of ethane"
    },
    {
      "product": "C1CP1.O",
      "barrier": 84.8,
      "reaction_energy": 28.7,
      "error": 0.3,
      "type": "loss of water"
    },
    {
      "product": "C.C=PO",
      "barrier": 90.0,
      "reaction_energy": 15.5,
      "error": 2.0,
      "type": "loss of methane"
    }
  ]
}
{
  "reactant": "CC/C=C(\\NC)C(F)/C=N\\C",
  "reactions_kcal_mol": [
    {
      "product": "C.C=C/C(=N/C)C(F)/C=N\\C",
      "barrier": 70.3,
      "reaction_energy": 19.9,
      "error": 0.8,
      "type": "loss of methane"
    },
    {
      "product": "C=C=NC.CCC=C=NC.F",
      "barrier": 100.0,
      "reaction_energy": 41.1,
      "error": 0.8
    }
  ]
}
{
  "reactant": "CC(=S)SN=O",
  "reactions_kcal_mol": [
    {
      "product": "C=C1S/S1=N/O",
      "barrier": 37.9,
      "reaction_energy": 30.2,
      "error": 0.4
    },
    {
      "product": "C=C1S[S+]1N[O-]",
      "barrier": 49.1,
      "reaction_energy": 36.8,
      "error": 0.6
    },
    {
      "product": "CN=O.S=C=S",
      "barrier": 56.1,
      "reaction_energy": -1.1,
      "error": 0.5
    }
  ]
}
{
  "reactant": "[O-]C(O)c1ccc(Cl)cc1",
  "reactions_kcal_mol": [
    {
      "product": "O=CC1(O)C=C[C-](Cl)C=C1",
      "barrier": 24.9,
      "reaction_energy": 23.3,
      "error": 0.8,
      "type": "[1,2] shift of a group"
    },
    {
      "product": "[O-]/C=C1/C=CC(Cl)=CC1O",
      "barrier": 27.9,
      "reaction_energy": 4.2,
      "error": 0.7,
      "type": "shift of a group"
    },
    {
      "product": "Clc1ccccc1.O=C[O-]",
      "barrier": 29.9,
      "reaction_energy": -19.6,
      "error": 0.7
    }
  ]
}
{
  "reactant": "C[C@@]1([SiH3])CC[C@](N)(Cl)C12CC2",
  "reactions_kcal_mol": [
    {
      "product": "CC1([SiH3])CCC(=N)C12CC2.Cl",
      "barrier": 19.0,
      "reaction_energy": 11.7,
      "error": 0.8,
      "type": "loss of hydrogen chloride"
    },
    {
      "product": "CC1([SiH3])CC=C(Cl)C12CC2.N",
      "barrier": 88.3,
      "reaction_energy": 17.5,
      "error": 0.8,
      "type": "loss of ammonia"
    }
  ]
}
{
  "reactant": "C1NNCON1.FC1(Cl)CCS1",
  "reactions_kcal_mol": [
    {
      "product": "FC(Cl)(CCS)N1CONCN1",
      "barrier": 55.0,
      "reaction_energy": -20.4,
      "error": 2.2
    },
    {
      "product": "FC([S-])(Cl)CC[O+]1CNNCN1",
      "barrier": 61.0,
      "reaction_energy": 36.6,
      "error": 0.9
    },
    {
      "product": "FC1(Cl)CCSOCNNCN1",
      "barrier": 65.8,
      "reaction_energy": -45.4,
      "error": 2.2
    }
  ]
}
{
  "reactant": "CC/C(O)=C/O",
  "reactions_kcal_mol": [
    {
      "product": "CCC=C=O.O",
      "barrier": 66.8,
      "reaction_energy": 8.6,
      "error": 0.2,
      "type": "loss of water"
    },
    {
      "product": "CC=C=CO.O",
      "barrier": 88.5,
      "reaction_energy": 30.6,
      "error": 0.3,
      "type": "loss of water"
    },
    {
      "product": "C/C=C(/O)C=O.[H][H]",
      "barrier": 97.4,
      "reaction_energy": 23.1,
      "error": 0.3,
      "type": "loss of hydrogen"
    }
  ]
}
{
  "reactant": "CSC1(PCBr)CC1",
  "reactions_kcal_mol": [
    {
      "product": "C=[PH](Br)C1(SC)CC1",
      "barrier": 47.3,
      "reaction_energy": 10.4,
      "error": 0.6,
      "type": "[1,2] shift of a group"
    },
    {
      "product": "Br.C=PC1(SC)CC1",
      "barrier": 47.9,
      "reaction_energy": 20.4,
      "error": 0.6,
      "type": "loss of hydrogen bromide"
    },
    {
      "product": "CSC1(CPBr)CC1",
      "barrier": 59.7,
      "reaction_energy": -15.7,
      "error": 0.6
    },
    {
      "product": "CC/C(=P/CBr)SC",
      "barrier": 60.1,
      "reaction_energy": -8.1,
      "error": 2.1
    },
    {
      "product": "BrCP=C1CC1.CS",
      "barrier": 63.3,
      "reaction_energy": 32.5,
      "error": 0.6,
      "type": "loss of methanethiol"
    },
    {
      "product": "CSC1(C)CP1CBr",
      "barrier": 84.6,
      "reaction_energy": -9.4,
      "error": 2.1
    }
  ]
}
{
  "reactant": "CC(F)NSC#CN",
  "reactions_kcal_mol": [
    {
      "product": "CC=N.NC(F)=C=S",
      "barrier": 40.7,
      "reaction_energy": 12.9,
      "error": 0.6
    },
    {
      "product": "CC(=N)F.NC=C=S",
      "barrier": 42.9,
      "reaction_energy": -3.8,
      "error": 0.6
    },
    {
      "product": "CC(N)F.N=C=C=S",
      "barrier": 47.7,
      "reaction_energy": 14.9,
      "error": 2.1
    },
    {
      "product": "C/C=N\\SC#CN.F",
      "barrier": 48.1,
      "reaction_energy": 14.5,
      "error": 0.6,
      "type": "loss of hydrogen fluoride"
    },
    {
      "product": "CC(F)NS[C]C=N",
      "barrier": 72.7,
      "reaction_energy": 17.1,
      "error": 0.6,
      "type": "[1,2] hydrogen shift"
    },
    {
      "product": "C.NC#CS/N=C/F",
      "barrier": 106.9,
      "reaction_energy": 21.2,
      "error": 0.6,
      "type": "loss of methane"
    }
  ]
}
{
  "reactant": "O[C@@H]1N=CON[C@@H]1F",
  "reactions_kcal_mol": [
    {
      "product": "N=CF.O=C/N=C/O",
      "barrier": 27.5,
      "reaction_energy": -23.0,
      "error": 0.6,
      "type": "retro-[4+2] cycloaddition"
    },
    {
      "product": "N=CONC(F)C=O",
      "barrier": 50.9,
      "reaction_energy": 11.6,
      "error": 0.6
    }
  ]
}
{
  "reactant": "FC(S)C(S)=C1CCC1",
  "reactions_kcal_mol": [
    {
      "product": "F.S=CC(S)=C1CCC1",
      "barrier": 44.3,
      "reaction_energy": 5.0,
      "error": 0.6,
      "type": "loss of hydrogen fluoride"
    },
    {
      "product": "FC([S-])C(=[SH+])C1CCC1",
      "barrier": 44.4,
      "reaction_energy": 43.9,
      "error": 2.1,
      "type": "[1,4] hydrogen shift"
    }
  ]
}
{
  "reactant": "CON/C=C1\\SCCN1C",
  "reactions_kcal_mol": [
    {
      "product": "C=O.CN1CCSC1C=N",
      "barrier": 23.8,
      "reaction_energy": -22.4,
      "error": 0.7,
      "type": "loss of formaldehyde"
    }
  ]
}